Calculated reactions (electronic energies, gas phase; relative to the pair in contact; machine-learned potential, ±0.6 kcal/mol)

**O/C=C\F.[C-]#N**
  C#N.[O-]/C=C\F   Ea = 1.1 kcal/mol  (hydrogen transfer between molecules)
  F.N#C/C=C/[O-]   Ea = 38.5 kcal/mol

* * *

**CC(=O)C/C=C\O.[C-]#N**
  C#N.C/C([O-])=C/C=C\O   Ea = 8.4 kcal/mol  (hydrogen transfer between molecules)
  CC(=O)C[CH-]C(O)C#N   Ea = 32.8 kcal/mol  (addition)
  CC(=O)CC(C#N)[CH-]O   Ea = 32.9 kcal/mol  (addition)

* * *

**O/C=C\C(F)F.[C-]#N**
  C#N.[O-]/C=C\C(F)F   Ea = 1.2 kcal/mol  (hydrogen transfer between molecules)
  F.N#CC(F)/C=C\[O-]   Ea = 39.1 kcal/mol
  N#CC([CH-]O)C(F)F   Ea = 43.6 kcal/mol  (addition)

* * *

**O/C=C\CCl.[C-]#N**
  C#N.[O-]/C=C\CCl   Ea = 1.3 kcal/mol  (hydrogen transfer between molecules)
  N#CC([CH-]O)CCl   Ea = 46.8 kcal/mol  (addition)